Loss of water, calculated (gas phase, electronic energies; products apart; closed-shell steps only; machine-learned potential)

(reaction energy, barrier; kcal/mol)
CN(CO)C(C)(C)O → C=C(C)N(C)CO.O: 14.4 ± 0.6, 53.0 ± 0.6
CNCCC(O)C(C)C → CNC/C=C\C(C)C.O: 15.1 ± 0.6, 70.8 ± 0.6
C=C(CC)CC(O)PC → C=C(/C=C/PC)CC.O: 7.3 ± 0.6, 66.9 ± 0.6
NCC#CC(N)(O)Br → NC=C=C=C(N)Br.O: 19.2 ± 0.6, 71.1 ± 0.6
C=CCO/C=C/CO → C=C=COCC=C.O: 25.8 ± 0.3, 82.5 ± 0.3
C/C(O)=C(/C)C(C)(Cl)Cl → C=C=C(C)C(C)(Cl)Cl.O: 24.9 ± 0.6, 80.2 ± 0.6
OC1C=COC1 → O.c1ccoc1: -4.5 ± 0.2, 58.4 ± 0.3
C=C(OC)C(O)(S)Cl → C=C(OC)C(=S)Cl.O: 9.2 ± 0.6, 44.4 ± 0.6
C=CCO/C=C/O → C#COCC=C.O: 31.7 ± 0.3, 80.8 ± 0.3